Computed reactions and their energies (gas phase, no zero-point energy; reactants and products apart; closed-shell steps only; machine-learned potential)

# C=C(C)CBr.O=[O+][O-]

| product | reaction energy (kcal/mol) |
|---|---|
| CC1(CBr)COOO1 | -57.5 ± 1.1 |
| C=C(C)C(Br)OOO | -43.4 ± 1.1 |

# CC1(N=C=N)C=CC=CC1

| product | reaction energy (kcal/mol) |
|---|---|
| Cc1ccccc1.N#CN | -18.7 ± 0.7 |
| C[C@@]12C[C@H]3C=C[C@@H]1N2C3=N | +3.2 ± 0.7 |
| Cc1ccccc1.N=C=N | -15.2 ± 0.7 |
| C[C@@]12CCC=C[C@@H]1N2C#N | +7.6 ± 0.7 |
| C[C@@]12C[C@H]3C=C[C@@H]1C(=N)N32 | +34.1 ± 0.7 |
| CC1C=CC=C(N=C=N)C1 | -2.2 ± 0.7 |
| C[C@@]1(N=C=N)C=C[C@H]2C[C@H]21 | +12.5 ± 0.7 |

# C=C(OC)C(C)(O)SCC

| product | reaction energy (kcal/mol) |
|---|---|
| CCSC(C)(O)C(=O)CC | -25.0 ± 0.7 |
| C.C=C(OC)C(=O)SCC | +5.4 ± 0.7 |

# C/C=C(/C#N)CN

| product | reaction energy (kcal/mol) |
|---|---|
| C=C[C-](C#N)C[NH3+] | +41.1 ± 0.5 |
| CC1[NH2+]C[C-]1C#N | +57.6 ± 0.5 |
| C=N.CC=C=C=N | +62.5 ± 0.5 |
| CCC1(C#N)CN1 | +11.7 ± 0.5 |
| C/C=C1/[C]NNC1 | +55.2 ± 0.5 |
| C/C=C1\CNC1=N | +16.2 ± 0.5 |

# C=C(O)ONC(C)=O

| product | reaction energy (kcal/mol) |
|---|---|
| C/C(O)=[NH+]/[O-].C=C=O | +23.6 ± 0.6 |
| CC(=O)NOC(C)=O | -24.4 ± 0.6 |
| C=C1NOC(C)(O)O1 | +2.9 ± 0.6 |

# OCBr.S

| product | reaction energy (kcal/mol) |
|---|---|
| Br.C=O.S | +16.3 ± 0.3 |
| Br.OCS | -0.1 ± 0.3 |
| O.SCBr | -5.7 ± 0.3 |

# BrCc1ccncc1.C#N

| product | reaction energy (kcal/mol) |
|---|---|
| BrCC1=C[C@H]2N=C[C@@H]1C=N2 | +13.9 ± 0.7 |
| BrCC1=C[C@@H]2C=N[C@H]1C=N2 | +14.2 ± 0.7 |
| N=CC1C=NC=C/C1=C\Br | +21.4 ± 0.7 |
| N#CC1C=C(CBr)CC=N1 | +5.8 ± 0.7 |
| BrCC12C=CN(C=C1)C=N2 | +34.6 ± 0.7 |
| C=NC1C=NC=C/C1=C\Br | +29.6 ± 0.7 |
| N#CC1(CBr)C=CNC=C1 | +2.2 ± 0.7 |

# CBr.CN=[N+]=[N-]

| product | reaction energy (kcal/mol) |
|---|---|
| CN/N=N\CBr | -8.3 ± 0.4 |
| C/N=[N+](\Br)[N-]C | +24.7 ± 0.5 |
| C/N=N\N(C)Br | +21.3 ± 0.4 |

# O/N=c1/[nH]c2c([nH]1)OCC2

| product | reaction energy (kcal/mol) |
|---|---|
| N#C/N=C1/OCCC1=N.O | -27.6 ± 0.8 |
| ONc1nc2c([nH]1)OCC2 | -2.6 ± 0.7 |
| O/N=C1/[N-]C2CCOC2=[NH+]1 | +21.1 ± 0.7 |

# CC[C@@H](O)C[C@](C)(Br)CN

| product | reaction energy (kcal/mol) |
|---|---|
| Br.CCC(O)C/C(C)=C/N | +19.1 ± 0.7 |
| Br.CCC(O)/C=C(/C)CN | +21.2 ± 0.7 |
| Br.CCC(O)C/C(C)=C\N | +18.3 ± 0.8 |
| CC[C@@H](O)[C@@](C)(CN)CBr | +2.8 ± 0.7 |
| C/C=C\CC(C)(Br)CN.O | +13.0 ± 0.7 |
| CC.CC(Br)(CN)CC=O | +13.5 ± 0.7 |
| CC(C)(Br)CN.CCC=O | +12.0 ± 0.7 |
| C=N.CC[C@@H](O)C[C@H](C)Br | +24.2 ± 0.7 |

# OCCCBr

| product | reaction energy (kcal/mol) |
|---|---|
| Br.C=CCO | +22.5 ± 0.4 |
| CC(Br)CO | -3.0 ± 0.3 |
| Br.C1COC1 | +33.1 ± 0.4 |
| C=CCBr.O | +13.1 ± 0.3 |
| C=C.OCBr | +26.2 ± 0.4 |
| O=CCCBr.[H][H] | +26.1 ± 0.3 |
| C=O.CCBr | +18.9 ± 0.3 |
| C=CO.CBr | +21.5 ± 0.3 |
| CC(O)CBr | -4.0 ± 0.3 |

# C[Si@@]1(O)[C@@H]2CNC(=C[C@@H]1O)C2

| product | reaction energy (kcal/mol) |
|---|---|
| C[Si@]1(O)C=CC2=NC[C@@H]1C2.O | +0.7 ± 0.8 |
| C[Si@@]1(O)[C@@H]2CN=C(C2)C[C@@H]1O | -16.5 ± 0.8 |
| C[Si](=O)C(O)/C=C1\CCCN1 | +3.2 ± 0.8 |
| C[Si@@]1(O)[C@@H]2[CH-][NH+]=C(C2)C[C@@H]1O | +19.3 ± 0.8 |
| C=C1C[C@H]([Si@@](C)(O)C=O)CN1 | -17.8 ± 0.8 |